Reactions found by calculation (gas phase, electronic energies; products apart; machine-learned potential, ±1.8 kJ/mol)

CC(C)(C)/C=[C:1](\[OH:2])[CH2:3]C#[CH:4] → C(=[CH2:3])=[CH2:4].CC(C)(C)C=[C:1]=[O:2] (fragmentation): broken C1-C3, O2-H5; formed C4-H5; activation energy 200 kJ/mol; reaction energy +66 kJ/mol

C#CC/C(=[CH:1]/C(C)(C)C)[OH:2] → C#CCC([CH2:1]C(C)(C)C)=[O:2] ([1,3] hydrogen shift): broken O2-H3; formed C1-H3; activation energy 261 kJ/mol; reaction energy -45 kJ/mol

CC(C)(C)/C=C(\O)[CH2:1][C:2]#[CH:3] → CC(C)(C)/C=C(\O)[CH:1]1[CH:2]=[CH:3]1 (rearrangement): broken C1-H4; formed C1-C3, C2-H4; activation energy 322 kJ/mol; reaction energy +85 kJ/mol

CC(C)(C)/[CH:1]=[C:2](\O)[CH2:3]C#[CH:4] → C(=[CH2:3])=[CH2:4].CC(C)(C)[C:1]#[C:2]O (fragmentation): broken C1-H5, C2-C3; formed C4-H5; activation energy 331 kJ/mol; reaction energy +193 kJ/mol

C#C[CH2:3]/[C:1](=C/C(C)(C)C)[OH:2] → C#C[CH:3]=[C:1]=CC(C)(C)C.[OH2:2] (loss of water): broken C1-O2, C3-H4; formed O2-H4; activation energy 332 kJ/mol; reaction energy +105 kJ/mol

C#C[CH2:3]/[C:1](=C/C(C)(C)C)[OH:2] → C#C[CH3:3].CC(C)(C)C=[C:1]=[O:2] (fragmentation): broken C1-C3, O2-H4; formed C3-H4; activation energy 385 kJ/mol; reaction energy +60 kJ/mol

C=C=CC(=C)[NH:1][C:2](=O)[OH:3] → C=C=CC(=C)[NH2:1].O=[C:2]=[O:3] (loss of carbon dioxide): broken N1-C2, O3-H4; formed N1-H4; activation energy 196 kJ/mol; reaction energy +8 kJ/mol

C=C=CC(=[CH2:1])[NH:2][C:3](=O)[OH:4] → C=C=CC([CH3:1])=[NH:2].O=[C:3]=[O:4] (loss of carbon dioxide): broken N2-C3, O4-H5; formed C1-H5; activation energy 221 kJ/mol; reaction energy -6 kJ/mol

C=C=CC(=C)[NH:1]C(O)=[O:2] → C=C=CC(=C)[N:1]=C(O)[OH:2] ([1,3] hydrogen shift): broken N1-H3; formed O2-H3; activation energy 230 kJ/mol; reaction energy +81 kJ/mol

C=C=CC(=C)[NH:1][C:2](=O)[OH:3] → C=C=CC(=C)[N:1]=[C:2]=O.[OH2:3] (loss of water): broken N1-H4, C2-O3; formed O3-H4; activation energy 253 kJ/mol; reaction energy +94 kJ/mol